Computed reactions, easiest found (gas phase, no zero-point energy; products apart; closed-shell steps only; from a machine-learned potential, ±0.8 kcal/mol)

C=C[C@@](O)(F)[C@H](N)C1CCC1

| product | reaction energy (kcal/mol) | barrier (kcal/mol) |
|---|---|---|
| C=C/C(O)=C(/N)C1CCC1.F | 11.5 | 55.5 |
| C=C=C(O)C(N)C1CCC1.F | 32.5 | 63.9 |
| C[C@@H]1N[C@H](C2CCC2)[C@]1(O)F | 6.1 | 75.6 |
| N[C@@H]1C2(CCC2)CC[C@@]1(O)F | -21.0 | 99.9 |